Calculated reactions, lowest barriers found (gas phase, electronic energies; relative to the pair in contact; products in contact)

From COc1ccc(C2CS2)cc1.[CH2-]C#N

| product | barrier (kcal/mol) | reaction energy (kcal/mol) | kind |
|---|---|---|---|
| COc1ccc(C(C[S-])CC#N)cc1 | 7.9 ± 1.0 | -40.0 ± 1.0 |  |
| CC#N.COc1ccc([C-]2CS2)cc1 | 13.9 ± 1.0 | 7.0 ± 1.0 | hydrogen transfer between molecules |
| CC#N.COc1[c-]cc(C2CS2)cc1 | 17.3 ± 1.0 | 13.8 ± 1.0 | hydrogen transfer between molecules |
| CC#N.COc1ccc(C2[CH-]S2)cc1 | 17.5 ± 1.0 | 11.2 ± 1.0 | hydrogen transfer between molecules |

* * *

From FCC1CS1.[CH2-]C#N

| product | barrier (kcal/mol) | reaction energy (kcal/mol) | kind |
|---|---|---|---|
| N#CCCC([S-])CF | 8.7 ± 0.6 | -49.4 ± 0.6 |  |
| CC#N.FC[C-]1CS1 | 14.6 ± 0.6 | 7.8 ± 0.6 | hydrogen transfer between molecules |
| N#CCCC1CS1.[F-] | 18.3 ± 0.6 | -31.5 ± 0.6 | substitution at carbon |
| CC#N.F/C=C\C[S-] | 22.9 ± 0.6 | -23.3 ± 0.6 |  |
| CC#N.FCC1[CH-]S1 | 22.9 ± 0.6 | 14.8 ± 0.6 | hydrogen transfer between molecules |
| N#CCC(CF)C[S-] | 26.8 ± 0.6 | -43.1 ± 0.6 |  |

* * *

From FC(F)(F)C1CS1.[CH2-]C#N

| product | barrier (kcal/mol) | reaction energy (kcal/mol) | kind |
|---|---|---|---|
| N#CCCC([S-])C(F)(F)F | 6.4 ± 0.7 | -49.4 ± 0.7 |  |
| N#CCC(C[S-])C(F)(F)F | 13.9 ± 0.7 | -45.2 ± 0.7 |  |

* * *

From C=CCC1CS1.[CH2-]C#N

| product | barrier (kcal/mol) | reaction energy (kcal/mol) | kind |
|---|---|---|---|
| C=CCC([S-])CCC#N | 5.8 ± 0.6 | -43.0 ± 0.6 |  |
| C=CCC(C[S-])CC#N | 8.2 ± 0.6 | -40.0 ± 0.6 |  |
| C=C/C=C/C[S-].CC#N | 12.3 ± 0.6 | -22.5 ± 0.7 |  |
| C=CC[C-]1CS1.CC#N | 18.2 ± 0.6 | 12.7 ± 0.7 | hydrogen transfer between molecules |
| C=CCC1[CH-]S1.CC#N | 19.6 ± 0.6 | 13.9 ± 0.7 | hydrogen transfer between molecules |
| C=[C-]CC1CS1.CC#N | 26.2 ± 0.7 | 23.0 ± 0.7 | hydrogen transfer between molecules |

* * *

From CC(C)C1CS1.[CH2-]C#N

| product | barrier (kcal/mol) | reaction energy (kcal/mol) | kind |
|---|---|---|---|
| CC(C)C([S-])CCC#N | 5.9 ± 0.6 | -42.4 ± 0.6 |  |
| CC(C)C(C[S-])CC#N | 10.2 ± 0.6 | -39.7 ± 0.6 |  |
| C=C=NC(C[S-])C(C)C | 15.9 ± 0.7 | -6.8 ± 0.6 |  |
| CC#N.CC(C)C1[CH-]S1 | 18.4 ± 0.6 | 13.1 ± 0.7 | hydrogen transfer between molecules |

* * *

From [CH2-]C#N.[SiH3]C1CS1

| product | barrier (kcal/mol) | reaction energy (kcal/mol) | kind |
|---|---|---|---|
| N#CCCC([SiH3])[S-] | 8.3 ± 0.5 | -45.3 ± 0.5 |  |
| CC#N.[SiH3]C1[CH-]S1 | 17.4 ± 0.5 | 10.8 ± 0.5 | hydrogen transfer between molecules |
| C=C[SiH3].N#CC[S-] | 36.0 ± 2.2 | -22.9 ± 0.5 |  |

* * *

From C1O[C@@H]1[C@@H]1CS1.[F-]

| product | barrier (kcal/mol) | reaction energy (kcal/mol) | kind |
|---|---|---|---|
| F[C@H](C[S-])[C@@H]1CO1 | 8.4 ± 0.5 | -16.3 ± 0.5 |  |
| [O-]C[C@@H](F)[C@@H]1CS1 | 14.0 ± 0.5 | -7.0 ± 0.5 |  |
| C=CC1CO1.F[S-] | 19.0 ± 0.5 | 18.1 ± 0.5 |  |
| C=C([S-])C1CO1.F | 27.9 ± 0.5 | -29.8 ± 0.5 |  |
| F.[S-]/C=C/C1CO1 | 29.0 ± 0.5 | -27.4 ± 0.5 |  |
| [O-]C[C@H](F)[C@@H]1CS1 | 43.5 ± 0.5 | -8.2 ± 0.5 |  |

* * *

From [F-].c1coc(C2CS2)c1

| product | barrier (kcal/mol) | reaction energy (kcal/mol) | kind |
|---|---|---|---|
| FC(C[S-])c1ccco1 | 10.6 ± 0.6 | -11.8 ± 0.6 |  |
| C=Cc1ccco1.F[S-] | 19.5 ± 0.7 | 13.7 ± 0.6 |  |
| FC1C=C/C(=C\C[S-])O1 | 20.5 ± 0.6 | -2.8 ± 0.6 |  |
| C=C([S-])c1ccco1.F | 25.3 ± 0.7 | -28.8 ± 0.6 |  |
| F.[S-]/C=C\c1ccco1 | 30.8 ± 2.1 | -30.4 ± 0.6 |  |